Loss of water: 13 computed examples (electronic energies, gas phase; products apart; closed-shell steps only; machine-learned potential)

(reaction energy; kcal/mol)
B/C(=C(/C)C=C)C(N)O | B/C(=C/N)C(=C)C=C.O | +1.2 ± 0.6
COCCOC(=O)O | COC1COC1=O.O | +26.8 ± 0.3
NC(F)(Cl)OCCO | C=COC(N)(F)Cl.O | +12.6 ± 0.6
C[C@](N)(O)[C@H](O)CCN | CC(=N)C(O)CCN.O | +12.2 ± 0.6
CNSC(CCO)NO | CNSC(=N)CCO.O | -37.1 ± 0.6
CO[C@H](B(N)O)[C@](C)(O)F | CO/C(B(N)O)=C(\C)F.O | +19.0 ± 0.7
NCC(CCON)NO | N=C(CN)CCON.O | -26.5 ± 0.6
N=C(O)C1=NCC1 | N#CC1=NCC1.O | +14.9 ± 0.5
O=C(O)OCCO | O.O=C1OCCO1 | +7.9 ± 0.3
CC1=C(CCN)C1O | C=C1C=C1CCN.O | +25.3 ± 0.6
C=C(OC(C)=O)N(C)O | C=NC(=C)OC(C)=O.O | -23.3 ± 0.6
C[C@H]1C(=O)[C@@H]1CCCO | C=CC[C@H]1C(=O)[C@@H]1C.O | +14.3 ± 0.4
C=C[C@](Cl)(CF)[C@@H]1CC[C@H]1O | C=C[C@](Cl)(CF)[C@H]1C=CC1.O | +20.3 ± 0.8